Addition, calculated (electronic energies, gas phase; relative to separate molecules; closed-shell steps only; from a machine-learned potential)

barrier in kJ/mol
C=CC(=C)OC.COC(=O)CO → C=C=C(COC(CO)OC)OC: 327 ± 2
C1=CCC=C1.OCCCO → OCC(CO)C1C=CCC1: 254 ± 2
N#Cc1ccc(CO)cc1.O=[O+][O-] → N#Cc1ccc(CO)c(OOO)c1: 149 ± 9
CCO.N#CCCO → CCO/N=C/CCO: 366 ± 2
C=COC.OCC(F)(F)F → COCCOCC(F)(F)F: 265 ± 3
C#N.OCB(O)O → [CH]NOCB(O)O: 356 ± 2